Calculated reaction energies (gas phase, electronic energies; products apart; closed-shell steps only; from a machine-learned potential)

reaction, reaction energy (kcal/mol)
CCC1CCN=C1N(P)CF>>C=C.FCN(P)C1=CCCN1,38.2 ± 0.8
CCC1CCN=C1N(P)CF>>CCC1C=NCC1.FCN=P,33.9 ± 0.8
CCC1CCN=C1N(P)CF>>C=N/C(=C(\C)CC)N(P)CF,25.3 ± 0.8
CP(C)N>>C=PC.N,32.9 ± 0.3
CP(C)N>>C.CP=N,28.5 ± 0.3
CP(C)N>>C.C=PN,23.4 ± 0.3
CP(C)N>>C=P(C)=N.[H][H],55.8 ± 0.3